Calculated reactions, lowest barriers found (electronic energies, gas phase; ±0.4 kcal/mol)

reaction, barrier, reaction energy (kcal/mol)
O=C1BOC1F>>[O+]#C[BH-]1OC1F  24.2  4.8
O=C1BOC1F>>O=CC(=O)BF  33.2  -15.9
O=C1BOC1F>>F[C@H]1O[C@@]12BO2  55.9  32.0
O=C1BOC1F>>BC(=O)C(=O)F  67.3  19.5